Calculated reactions (gas phase, electronic energies; relative to separate molecules; closed-shell steps only; machine-learned potential)

Start: CC1=C(N)C(=S)[C@H]2O[C@@H]12

| product | barrier (kcal/mol) |
|---|---|
| C/C(=C/C=O)C(N)=C=S | 32.9 ± 2.1 |
| C[C@@]12O[C@@H]1C=C([S-])C2=[NH2+] | 35.5 ± 2.1 |
| Cc1cocc([S-])c1=[NH2+] | 39.0 ± 2.1 |
| CC1=C(N)C(=S)CC1=O | 45.5 ± 2.1 |
| CC1=C(N)C(S)=C2OC12 | 76.6 ± 0.6 |

* * *

Start: CC(C)(F)CPC=O

| product | barrier (kcal/mol) |
|---|---|
| CC(C)(F)C/P=C/O | 49.7 ± 0.6 |
| C=C(C)C.O=CPF | 51.9 ± 0.6 |
| CC(C)=CPC=O.F | 57.6 ± 0.6 |
| C=C(C)CPC=O.F | 59.1 ± 0.6 |
| CC(C)(F)CP1CO1 | 63.2 ± 2.1 |
| CC(C)(CF)PC=O | 74.3 ± 0.6 |

* * *

Start: CC/C=C/PC.CN1NC1P

| product | barrier (kcal/mol) |
|---|---|
| CCC[C@H](PC)P[C@H]1NN1C | 47.3 ± 0.8 |
| CC/C=C/[PH2](C)N1C(P)N1C | 62.7 ± 0.8 |

* * *

Start: C/C(=C/O)C(F)=C=C=O

| product | barrier (kcal/mol) |
|---|---|
| C/C(C=O)=C(\F)C=C=O | 3.9 ± 0.6 |
| CC(=C=C=C=O)C=O.F | 28.3 ± 0.7 |
| C/C(C=O)=C(\F)C#CO | 34.8 ± 0.6 |
| O=C1C=C(F)/C(=C\O)C1 | 111.2 ± 0.8 |

* * *

Start: CB(C)C1=[S+][BH2-]1.CCOC(C)=N

| product | barrier (kcal/mol) |
|---|---|
| CB(C)C1=[S+][BH-]1C.CCOC=N | 62.7 ± 0.8 |

* * *

Start: COC(C(=O)F)C(C)=C=N

| product | barrier (kcal/mol) |
|---|---|
| C/C(C=N)=C\C(=O)F.C=O | 47.7 ± 0.7 |
| C/C(C#N)=C/C(=O)F.CO | 48.4 ± 0.7 |
| C/C(C=N)=C/C(=O)F.C=O | 48.8 ± 0.8 |
| CO/C=C(/C)C#N.F.[C-]#[O+] | 49.8 ± 0.7 |
| COC(=C=O)C(C)=C=N.F | 64.8 ± 0.7 |
| CO[C@H](C(=O)F)[C@]1(C)C=N1 | 64.8 ± 0.7 |
| CO[C@H](C(=O)F)[C@@]1(C)C=N1 | 65.8 ± 0.7 |
| C=C1C(=N)O[C@H](F)[C@H]1OC | 75.5 ± 0.7 |
| C=C1C(=N)[C@](O)(F)[C@@H]1OC | 80.4 ± 0.7 |
| CO/C(C(C)=C=N)=C(/O)F | 82.4 ± 0.7 |